Lowest calculated barriers found (electronic energies, gas phase; reactants and products apart; machine-learned potential)

C/C(CBr)=C(/P)Br
  Br.C=C(C)C(=P)Br   Ea = 33 ± 1 kcal/mol; reaction energy 17 ± 1 kcal/mol
  C=C(C)C(P)(Br)Br   Ea = 45 ± 2 kcal/mol; reaction energy 6 ± 1 kcal/mol
  C[C@]1(Br)C[C@]1(P)Br   Ea = 55 ± 2 kcal/mol; reaction energy 10 ± 1 kcal/mol
  Br.CC(=C=P)CBr   Ea = 55 ± 1 kcal/mol; reaction energy 24 ± 1 kcal/mol
  C/C(=C/Br)C(=P)Br.[H][H]   Ea = 64 ± 1 kcal/mol; reaction energy 36 ± 1 kcal/mol
  CC(CBr)C(=P)Br   Ea = 67 ± 1 kcal/mol; reaction energy 0 ± 1 kcal/mol
  C/C(Br)=C(/P)CBr   Ea = 82 ± 1 kcal/mol; reaction energy 0 ± 1 kcal/mol

* * *

C=c1ooc(=S)c1=C.CBC(C)C#N
  CB(Cc1c(C)ooc1=S)C(C)C#N   Ea = 17 ± 1 kcal/mol; reaction energy -52 ± 1 kcal/mol